Calculated reaction energies (gas phase, electronic energies; products apart; closed-shell steps only; from a machine-learned potential, ±0.6 kcal/mol)

O=N[C@@H]1O[C@H]2NC1=NS2
1. O=NC1OC=[NH+]/C1=N\[S-]; ΔE = -29 kcal/mol


CC/C(OC)=C(/F)OC#N
1. C#N.C/C=C(/OC)C(=O)F; ΔE = -22 kcal/mol
2. C#N.C/C=C(\OC)C(=O)F; ΔE = -24 kcal/mol
3. CC/C(OC)=C(/F)N=C=O; ΔE = -32 kcal/mol
4. C/C=C(/OC)C1(F)OC1=N; ΔE = 6 kcal/mol
5. COC1=C(F)OC(=N)C1C; ΔE = -23 kcal/mol
6. CC=C=C(F)OC#N.CO; ΔE = 32 kcal/mol


C=C[C@@H](CCCC)[C@H](C)CF
1. C/C=C/CCCC.C/C=C\F; ΔE = 21 kcal/mol


CC1=NCN=C1
1. Cc1c[nH]cn1; ΔE = -14 kcal/mol
2. Cc1cnc[nH]1; ΔE = -14 kcal/mol
3. [C-]#[N+]C/N=C/C; ΔE = 28 kcal/mol
4. C=C1C=NCN1; ΔE = 10 kcal/mol
5. CC1=NCN[C]1; ΔE = 35 kcal/mol


F[C@@H]1O[C@H]2OS[C@H]21
1. O=COC(F)C=S; ΔE = -36 kcal/mol
2. O=CC1C(F)S1=O; ΔE = -5 kcal/mol
3. F[C@H]1[C@@H]2OS[C@H]1O2; ΔE = 6 kcal/mol


CCC(C)(F)OCN
1. C=C(CC)OCN.F; ΔE = 19 kcal/mol
2. C=N.CCC(C)(O)F; ΔE = 17 kcal/mol
3. C/C=C(/C)OCN.F; ΔE = 22 kcal/mol
4. C/C=C(\C)OCN.F; ΔE = 23 kcal/mol
5. C=C(F)CC.NCO; ΔE = 26 kcal/mol


CO/C=C(\C)CPC
1. CO[C@@H]1[C@@H](C)CP1C; ΔE = -4 kcal/mol
2. CPCC(C)(C)C=O; ΔE = -18 kcal/mol


OC1(Cl)C=CCO1
1. Cl.O=C1C=CCO1; ΔE = -7 kcal/mol
2. Cl.Oc1ccco1; ΔE = 6 kcal/mol
3. C=CC(Cl)C(=O)O; ΔE = -10 kcal/mol
4. O=C(Cl)/C=C\CO; ΔE = 0 kcal/mol
5. Clc1ccco1.O; ΔE = 6 kcal/mol